Isomers, calculated energies in kcal/mol (gas phase, no zero-point energy; best shapes found; ±0.6 kcal/mol)

C=C[C@]1(C)C(=S)ON[C@H]1F < C[C@H]1N2OC(=S)[C@]1(C)[C@@H]2F < C/C=[N+]1\OC([S-])=C(C)C1F
0, 11, 25

C=CCCC(C)([O-])OC < [CH2-]/C=C/CC(C)(O)OC < C=CC[CH-]C(C)(O)OC < C=CCCC([CH2-])(O)OC < [CH-]=CCCC(C)(O)OC < C=CCOC([CH2-])(C)OC
0, 16, 32, 34, 39, 48

C[C@H](C=O)[C@H](C)[SiH2]OC=O < C[C@@H]1CO[C@@H]2O[SiH2][C@@]1(C)O2 < C[C@@H]1[C@H](O)[C@@H]2O[SiH2][C@@]1(C)O2 < C[C@H](C=O)[C@]1(C)OCO[SiH2]1 < C[C@H](C=O)[C@@](C)([SiH3])OC=O < C/C(=C\O)C(C)([SiH3])OC=O
0, 5, 9, 15, 37, 45

COCCC([O-])(CC#N)OC < COCCC(O)([CH-]C#N)OC < COC[CH-]C(O)(CC#N)OC
0, 13, 31

C[C@]12C=C[C@H](C1)N[C@H]2F < CC#CCC(C)/N=C/F < CC1=C=C[C@H](C)N[C@H]1F
0, 25, 41

COC(C)([O-])CC(F)F < COC(C)(O)[CH-]C(F)F < COC(C)(O)C[C-](F)F < [CH2-]C(O)(CC(F)F)OC
0, 24, 28, 36